Easiest reactions found, calculated (gas phase, no zero-point energy)

reaction, barrier, reaction energy (kcal/mol)
C#C/C=N/C(F)[SiH3] -> C#C[CH-]/[N+]([SiH3])=C\F | 29.7 ± 0.5 | 17.3 ± 0.5
C#C/C=N/C(F)[SiH3] -> C=C=CN1[SiH2]C1F | 50.8 ± 0.5 | 3.1 ± 0.5
C#C/C=N/C(F)[SiH3] -> C#CCN1[SiH2]C1F | 54.9 ± 0.5 | 6.4 ± 0.5
C#C/C=N/C(F)[SiH3] -> C#C/C=[NH+]/C(F)[SiH2-] | 59.3 ± 0.5 | 43.4 ± 2.1
C=C/N=C(/Cl)C(=C)/C(C)=C\C -> C/C=C(/C)C1=C(Cl)N=CCC1 | 32.6 ± 0.8 | -19.8 ± 0.8